Easiest reactions found, calculated (electronic energies, gas phase; reactants and products apart; closed-shell steps only; machine-learned potential)

# C#CCC(=O)OC(C)C
* C#CCC(=O)O.C=CC, ΔE = 19.3 ± 0.4 kcal/mol, barrier 51.1 ± 0.4 kcal/mol
* CC(C)OC(=O)C1C=C1, ΔE = 15.8 ± 0.4 kcal/mol, barrier 71.1 ± 0.4 kcal/mol
* CC(C)Oc1ccco1, ΔE = -11.1 ± 0.4 kcal/mol, barrier 75.2 ± 0.4 kcal/mol
* CC(C)OC1C=C=CO1, ΔE = 61.6 ± 0.4 kcal/mol, barrier 85.2 ± 0.4 kcal/mol
# CCC1OC(=S)N=C1C
* CCC(=O)C(C)N=C=S, ΔE = -0.4 ± 0.6 kcal/mol, barrier 45.9 ± 0.6 kcal/mol
* CCC(C)(C=O)N=C=S, ΔE = 3.6 ± 0.6 kcal/mol, barrier 51.4 ± 0.6 kcal/mol
* C=C.Cc1coc(=S)[nH]1, ΔE = 23.5 ± 0.7 kcal/mol, barrier 65.8 ± 0.7 kcal/mol
* C/C=C/C(C)=N\C(O)=S, ΔE = 8.3 ± 0.6 kcal/mol, barrier 74.0 ± 0.6 kcal/mol
* CCc1oc(S)nc1C, ΔE = -2.7 ± 0.6 kcal/mol, barrier 74.4 ± 0.7 kcal/mol
* C=C1NC(=S)OC1CC, ΔE = -1.4 ± 0.6 kcal/mol, barrier 74.7 ± 0.6 kcal/mol
# CC(C)(Cl)CCl.N#C/C(F)=C\N
* CC(C)(Cl)CC(F)(C#N)C=N.Cl, ΔE = -1.2 ± 0.8 kcal/mol, barrier 69.6 ± 0.8 kcal/mol
# CC(O)C(O)(O)SCN
* CC(O)C(=O)O.NCS, ΔE = 1.2 ± 0.6 kcal/mol, barrier 42.3 ± 0.6 kcal/mol
* CC(O)C(=O)SCN.O, ΔE = 1.5 ± 0.6 kcal/mol, barrier 46.8 ± 0.6 kcal/mol
* C=CC(O)(O)SCN.O, ΔE = 19.5 ± 0.6 kcal/mol, barrier 78.0 ± 0.6 kcal/mol
# CSC(=S)CO.O/C=C(/F)S
* CS[C@@H](CO)S[C@@H](O)C(F)=S, ΔE = -18.6 ± 0.8 kcal/mol, barrier 21.0 ± 0.8 kcal/mol
* CS[C@@](S)(CO)[C@H](O)C(F)=S, ΔE = -18.3 ± 0.8 kcal/mol, barrier 26.1 ± 0.8 kcal/mol
* CS[C@@H](CO)S[C@](F)(S)C=O, ΔE = -12.6 ± 0.8 kcal/mol, barrier 32.0 ± 0.8 kcal/mol
* CSC(S)(CO)S/C(F)=C\O, ΔE = -10.5 ± 0.8 kcal/mol, barrier 34.9 ± 0.8 kcal/mol
* CSC(=S)COC(F)(S)CO, ΔE = -21.1 ± 0.8 kcal/mol, barrier 54.9 ± 0.8 kcal/mol
* CSC(CO)SS/C(F)=C\O, ΔE = -15.5 ± 0.8 kcal/mol, barrier 60.6 ± 0.9 kcal/mol
# C[C@@]1(Cl)[C@@H](Cl)[C@]1(S)Cl
* CC(Cl)(Cl)/C=C(\S)Cl, ΔE = -8.8 ± 0.6 kcal/mol, barrier 39.6 ± 2.2 kcal/mol
* C/C(=C\Cl)C(S)(Cl)Cl, ΔE = -6.7 ± 0.6 kcal/mol, barrier 39.6 ± 2.2 kcal/mol
* C[C@]1(Cl)C(=S)[C@@H]1Cl.Cl, ΔE = 21.6 ± 0.6 kcal/mol, barrier 54.6 ± 0.6 kcal/mol
* CC(Cl)(CCl)C(=S)Cl, ΔE = -15.7 ± 0.6 kcal/mol, barrier 62.9 ± 0.6 kcal/mol
* CC1(Cl)C(S)=C1Cl.Cl, ΔE = 28.1 ± 0.6 kcal/mol, barrier 65.6 ± 0.6 kcal/mol
* C=C1[C@@H](Cl)[C@]1(S)Cl.Cl, ΔE = 27.8 ± 0.6 kcal/mol, barrier 71.6 ± 0.6 kcal/mol
* CC1=C(Cl)C1(S)Cl.Cl, ΔE = 30.0 ± 0.6 kcal/mol, barrier 74.0 ± 0.6 kcal/mol
# CC(=O)OC(C)Cc1ccc(F)cc1
* C/C=C/c1ccc(F)cc1.CC(=O)O, ΔE = 15.2 ± 1.0 kcal/mol, barrier 50.5 ± 1.0 kcal/mol
* C[C@@H]1CC2=C[C@H]3C(F)=C[C@@H]2O[C@@]3(C)O1, ΔE = 70.9 ± 1.0 kcal/mol, barrier 80.3 ± 1.1 kcal/mol
# CN(S)CCC=O
* CN(S)C/C=C/O, ΔE = 7.8 ± 0.5 kcal/mol, barrier 73.5 ± 0.5 kcal/mol
* CCN(C)SC=O, ΔE = -7.5 ± 0.5 kcal/mol, barrier 79.9 ± 0.5 kcal/mol
* OC1CCN(S)C1, ΔE = -6.8 ± 0.5 kcal/mol, barrier 80.5 ± 0.5 kcal/mol